Computed reactions, easiest found (electronic energies, gas phase; reactants and products apart; closed-shell steps only)

product, barrier, reaction energy (kJ/mol)

From CB1CCCC(C)P1
CBCCCC(C)=P	144 ± 2	+133 ± 2
CB1CCCC(P)C1	299 ± 2	+22 ± 2
C/C=C/CCB(C)P	303 ± 2	+86 ± 2
C/C=P/B(C)CCC	333 ± 2	+98 ± 2
C/C=P\B(C)CCC	340 ± 2	+103 ± 2

From COCC#CN.SN1CC=CC1
COCC(=C=N)C1CCN(S)C1	109 ± 4	-158 ± 4  (addition)
COC=C=C(N)C1CCN(S)C1	122 ± 4	-144 ± 4  (addition)
COC[C@@]1([C]N)[C@H]2CN(S)C[C@H]21	140 ± 4	-14 ± 4  ([2+1] cycloaddition)

From C#CCC/C=[O+]/[B-](F)(F)F
C#CCCC(F)OB(F)F	111 ± 3	+16 ± 3  ([1,3] shift of a group)
C=C=COC=C.FB(F)F	208 ± 3	+130 ± 3
C=C1CC1/C=[O+]/[B-](F)(F)F	301 ± 4	+4 ± 3
F[B-](F)(F)[OH+]C1C=C=CC1	335 ± 3	+170 ± 9

From BrC1=N[C@H]2NO[C@@H]12
BrC1=CONC=N1	124 ± 2	-113 ± 2  (ring opening)
N=C/N=C(/Br)C=O	140 ± 9	-257 ± 2
O=[NH+]C1C=C(Br)[N-]1	174 ± 9	+77 ± 9  (ring opening)

From CC(F)C(=O)CF
C=CC(=O)CF.F	260 ± 2	+52 ± 2  (loss of hydrogen fluoride)
CC(F)/C(O)=C\F	297 ± 2	+41 ± 2  ([1,3] hydrogen shift)
C/C(F)=C(\O)CF	308 ± 2	+41 ± 2  ([1,3] hydrogen shift)
O[C@]1(CF)C[C@H]1F	342 ± 2	+85 ± 2

From CC(C)=C=C(O)C(C)(O)O
CC(=O)C(O)(O)C=C(C)C	180 ± 2	-95 ± 2
CC(=O)C(O)=C=C(C)C.O	187 ± 2	+29 ± 2  (loss of water)
CC(=O)O.CC(C)C#CO	203 ± 2	+43 ± 2  (loss of acetic acid)
CC(C)=CC(=O)C(C)(O)O	214 ± 2	-113 ± 2  ([1,3] hydrogen shift)
C=C(C)C#CC(C)(O)O.O	288 ± 2	+69 ± 2  (loss of water)
C=C(O)O.CC(C)C#CO	306 ± 2	+156 ± 2
C.CC(C)=C=C(O)C(=O)O	366 ± 2	-24 ± 2  (loss of methane)